Lowest calculated barriers found (electronic energies, gas phase; reactants and products apart; closed-shell steps only; machine-learned potential)

CC(=O)C1=C(CN)CC1
1. C=C(CN)C(=C)C(C)=O; ΔE -3.9 ± 0.6 kcal/mol; barrier 34.5 ± 0.6 kcal/mol  (ring opening)
2. CC1(O)NCC2=C1CC2; ΔE 12.4 ± 0.6 kcal/mol; barrier 48.6 ± 0.6 kcal/mol
3. CC(=O)[C@H]1CC[C@@]12CN2; ΔE 9.6 ± 0.6 kcal/mol; barrier 76.4 ± 0.6 kcal/mol
4. C.O=C1NCC2=C1CC2; ΔE 5.9 ± 0.6 kcal/mol; barrier 84.9 ± 0.6 kcal/mol  (loss of methane)
5. C=N.CC(=O)C1=CCC1; ΔE 25.2 ± 0.6 kcal/mol; barrier 109.3 ± 0.6 kcal/mol


CO[C@H](C)[C@@H](F)[C@H](C)Cl
1. C=C[C@H](F)[C@@H](C)OC.Cl; ΔE 21.5 ± 0.6 kcal/mol; barrier 59.4 ± 0.6 kcal/mol  (loss of hydrogen chloride)
2. CO/C(C)=C\C(C)Cl.F; ΔE 10.3 ± 0.6 kcal/mol; barrier 65.8 ± 0.6 kcal/mol  (loss of hydrogen fluoride)
3. COC(C)/C=C(/C)Cl.F; ΔE 11.4 ± 0.6 kcal/mol; barrier 65.8 ± 0.6 kcal/mol  (loss of hydrogen fluoride)
4. C=C[C@@H](F)[C@H](C)Cl.CO; ΔE 18.9 ± 0.6 kcal/mol; barrier 70.9 ± 0.6 kcal/mol  (loss of methanol)
5. C/C=C(\F)C(C)Cl.CO; ΔE 16.2 ± 0.6 kcal/mol; barrier 71.8 ± 0.6 kcal/mol  (loss of methanol)
6. CO[C@H](C)[C@@H](F)CCCl; ΔE 0.2 ± 0.6 kcal/mol; barrier 79.6 ± 0.7 kcal/mol
7. C.CC(=O)[C@@H](F)[C@H](C)Cl; ΔE -3.7 ± 0.6 kcal/mol; barrier 89.9 ± 2.1 kcal/mol  (loss of methane)


C#CON=C=O.OCCC(=S)Cl
1. C#CO/N=C(\O)S/C(Cl)=C/CO; ΔE -16.2 ± 0.8 kcal/mol; barrier 17.8 ± 0.8 kcal/mol  (addition)
2. C#CONC(=O)S/C(Cl)=C/CO; ΔE -19.5 ± 0.8 kcal/mol; barrier 23.8 ± 0.9 kcal/mol  (addition)


C#CC(=C)C(CC)SC
1. C#C/C(C)=C\CC.C=S; ΔE 24.8 ± 0.6 kcal/mol; barrier 40.6 ± 0.6 kcal/mol
2. C=C1C(=C)C1(CC)SC; ΔE 13.6 ± 0.6 kcal/mol; barrier 71.0 ± 2.1 kcal/mol
3. C=C1CSC(CC)C1=C; ΔE -30.4 ± 0.6 kcal/mol; barrier 81.8 ± 2.1 kcal/mol
4. C=C1CCC(SC)C1=C; ΔE -28.3 ± 0.6 kcal/mol; barrier 83.7 ± 0.6 kcal/mol


OC1=C(C=S)CCO1
1. O=C1OCC/C1=C/S; ΔE -7.0 ± 0.6 kcal/mol; barrier 1.6 ± 0.6 kcal/mol  ([1,5] hydrogen shift)
2. OC12OCCC1=CS2; ΔE 33.8 ± 0.6 kcal/mol; barrier 43.7 ± 0.6 kcal/mol  (ring closure (ring of 4))
3. C=C/C(=C\S)C(=O)O; ΔE -0.3 ± 0.6 kcal/mol; barrier 48.0 ± 0.6 kcal/mol
4. O=C=C(C=S)CCO; ΔE 18.4 ± 0.6 kcal/mol; barrier 59.6 ± 0.6 kcal/mol


S=C1NC2C=C2BO1
1. SC1=NC2C=C2BO1; ΔE 6.3 ± 0.6 kcal/mol; barrier 35.9 ± 0.6 kcal/mol  ([1,3] hydrogen shift)
2. N=C1OBC2=CC2S1; ΔE 3.8 ± 0.6 kcal/mol; barrier 41.6 ± 0.6 kcal/mol  ([3,3] sigmatropic shift)
3. C=C1BOC(=S)N=C1; ΔE -31.3 ± 0.6 kcal/mol; barrier 82.4 ± 2.1 kcal/mol


CN(C=S)CN.N#CC1=CCS1
1. CN(CN)[C@H](S)[C@]1(C#N)C=CS1; ΔE -0.9 ± 0.8 kcal/mol; barrier 34.3 ± 0.8 kcal/mol  (addition)
2. CN(C=S)CNC(=N)C1=CCS1; ΔE -18.6 ± 0.8 kcal/mol; barrier 51.3 ± 0.8 kcal/mol  (addition)


O[C@]12O[C@H]1OC[C@H]2F
1. O=C1[C@@H](O)OC[C@H]1F; ΔE -15.0 ± 0.6 kcal/mol; barrier 35.7 ± 0.6 kcal/mol
2. O=C1OC[C@@H](F)[C@H]1O; ΔE -33.7 ± 0.6 kcal/mol; barrier 56.2 ± 0.6 kcal/mol
3. O=C1OCOCC1F; ΔE -22.4 ± 0.6 kcal/mol; barrier 78.1 ± 0.6 kcal/mol